Computed activation energies (gas phase, no zero-point energy; relative to separate molecules; closed-shell steps only; ±0.6 kcal/mol)

From COC(N=C=O)ON
- CO/C=N/C(=O)ON: barrier 36 kcal/mol  ([1,3] shift of a group)
- COC1N=C(O)NO1: barrier 53 kcal/mol
- C=O.NO/C=N/C=O: barrier 56 kcal/mol  (loss of formaldehyde)
- CO/C=N/C=O.N=O: barrier 64 kcal/mol
- COC1NC(=O)NO1: barrier 68 kcal/mol
- CON.O=C=NC=O: barrier 76 kcal/mol
From CCC#COBr.N/N=C1C=C/1Br
- CC=C=C(OBr)C1(Br)C/C1=N/N: barrier 18 kcal/mol  (addition)
From CCCc1ccc(C(F)(F)F)cc1
- C=C.C=C1C=CC(C(F)(F)F)=CC1: barrier 76 kcal/mol  (loss of ethylene)
- C[C@@H]1C[C@]12C=C[C@@H](C(F)(F)F)C=C2: barrier 87 kcal/mol
- CCCC1=C=CC(C(F)(F)F)=CC1: barrier 111 kcal/mol  ([1,5] hydrogen shift)